CS(=O)/C=C/C=O with 6 partners: lowest calculated barriers found (electronic energies, gas phase; relative to separate molecules; from a machine-learned potential, ±3 kJ/mol)

barrier and reaction energy in kJ/mol
hydrogen chloride → C[S+](O)[CH-]C(Cl)C=O   52   37
pyrrole → C[S+]1[CH-]C(C=O)C2NC=CC2O1   158   98
methyl vinyl ether → COC1CC(S(C)=O)C=CO1   82   -146
1-methoxybutadiene → COC1C=CCOC1/C=C/S(C)=O   116   -82
methylborane → CBC(C=O)CS(C)=O   0   -144
silane → C[S+]([CH-]CC=O)O[SiH3]   151   -109